[4+2] cycloaddition: 12 computed examples (gas phase, electronic energies; relative to separate molecules; machine-learned potential, ±0.9 kcal/mol)

(reaction energy; kcal/mol)
- C=P.COc1ccc(CCCl)cc1 → COC1=C[C@H]2CP[C@@H]1C=C2CCCl: -9.6
- C1=CCC=C1.CC(Cl)c1ccco1 → C[C@H](Cl)C1=C[C@@H]2[C@H](O1)[C@H]1C=C[C@@H]2C1: -15.6
- C=CC=C.CC#CCCCl → CC1=C(CCCl)CC=CC1: -56.1
- BrC1CC=CC1.N=C/C=C/F → F[C@H]1C=CN[C@H]2C[C@H](Br)C[C@@H]12: -39.0
- C1=CCC=C1.ClCCc1ccncc1 → ClCC[C@]12C=CN=C[C@H]1[C@@H]1C=C[C@H]2C1: 5.1
- C=C/C=C\OC.ClCCc1cccs1 → CO/C=C\[C@H]1C[C@@]2(CCCl)C=C[C@@H]1S2: -3.0
- C=C/C=C/OC.CC(=O)NCCCl → CO[C@H]1C=CC[C@@](C)(NCCCl)O1: -5.6
- CC(=O)OC(C)Cl.c1ccoc1 → C[C@H](Cl)O[C@@]1(C)O[C@H]2C=C[C@@H]1O2: 18.8
- ClCCc1ccc(Cl)cc1.c1ccoc1 → ClCCC1=C[C@H]2C(Cl)=C[C@@H]1[C@H]1C=CO[C@H]12: 12.9
- C#CCC(C)Cl.Oc1ccccc1 → C[C@H](Cl)CC1=C[C@H]2C=C[C@@H]1C=C2O: -4.3
- C=c1ocn/c1=C/Cl.N#C/C(Cl)=C/O → O[C@H]1C(Cl)=C=NC[C@@]12OC=N/C2=C/Cl: 24.4
- C#N.ClCCc1ccc(Cl)cc1 → ClCCC1=C[C@H]2N=C[C@@H]1C=C2Cl: 23.0